Calculated reactions, lowest barriers found (gas phase, electronic energies; closed-shell steps only; machine-learned potential)

From CCCO/C(C)=C(\O)C(C)C

| product | barrier (kcal/mol) | reaction energy (kcal/mol) | kind |
|---|---|---|---|
| CCCOC(C)C(=O)C(C)C | 67.9 ± 0.5 | -9.9 ± 0.4 |  |

* * *

From C=C(N)[C@@H](ON)S[C@H]1NO1

| product | barrier (kcal/mol) | reaction energy (kcal/mol) | kind |
|---|---|---|---|
| C=C(N)C(ON)SNC=O | 33.9 ± 2.2 | -58.1 ± 0.7 |  |
| C[C@@]1(N)NO[C@H]1S[C@H]1NO1 | 57.2 ± 0.7 | +3.1 ± 0.7 |  |
| NO[C@H]1S[C@]1(N)C/N=C/O | 58.1 ± 0.7 | -55.5 ± 0.7 |  |

* * *

From CN1CB1OC(=O)N=S

| product | barrier (kcal/mol) | reaction energy (kcal/mol) | kind |
|---|---|---|---|
| C=NCBOC(=O)N=S | 32.0 ± 2.1 | +6.1 ± 2.1 |  |
| CN1CB1OC12N=S1O2 | 34.8 ± 2.1 | +11.3 ± 2.1 |  |
| CN1CB1OSN=C=O | 42.0 ± 2.1 | -10.1 ± 2.1 | [1,3] shift of a group |
| CN(B=O)CC(=O)N=S | 44.8 ± 2.1 | -22.9 ± 2.1 |  |